Isomers, calculated energies in kJ/mol (electronic energies, gas phase; best shapes found)

C=C1OC2OC1=CNC2=O  0
CC1=C2C=NC(=O)C(O1)O2  39 ± 3
C=C1O[C@H]2O[C@@]13CN3C2=O  53 ± 3
C[C@]12OC3=NC=C1O[C@@H]3O2  288 ± 9

---

N/C=C(F)/C(Cl)=N\O  0
N/C=C(F)\C(Cl)=N/O  11 ± 2
O/N=C(/Cl)C1(F)CN1  76 ± 2
NC/C(F)=C(/Cl)N=O  77 ± 2
FC1=C(Cl)NONC1  163 ± 2
NC[C@]1(F)N2O[C@@]21Cl  184 ± 2

---

O=C(O)Cc1ccco1  0
OC(O)=Cc1ccco1  77 ± 2
O=C(O)C=C=C/C=C\O  137 ± 2

---

C=C1CC=C2OC(=O)CC12  0
O=C1C[C@]23C[C@H]2CC=C3O1  27 ± 2
C=C1CCC(=O)C1C=C=O  57 ± 2
C=C1CC=C(O)C1C=C=O  98 ± 2
C=C1C[C@H]2[C@@H]3OC(=O)C[C@]123  114 ± 2
C=C1CC=C(O)C12CC2=O  173 ± 2